Computed reactant, transition state and product (gas phase, no zero-point energy; from a machine-learned potential, ±0.03 eV)

C=N/C=C1\SCN1O → C=N/C=C(\[S-])[N+](=C)O (ring opening)

14
reactant, positions in Å
C 0.98 1.56 -2.03
N -0.17 1.83 -1.56
C -0.80 0.88 -0.74
C -0.25 0.34 0.35
S 1.32 0.41 1.17
C 0.44 -1.03 1.88
N -0.83 -0.55 1.30
O -1.66 -1.54 0.76
H 1.49 2.31 -2.62
H 1.48 0.60 -1.86
H -1.84 0.68 -0.94
H 0.77 -1.96 1.42
H 0.43 -1.10 2.96
H -1.22 -1.86 -0.04

14
transition state, 1.29 eV above the reactant
C 0.87 1.59 -2.15
N -0.16 1.87 -1.45
C -0.68 0.88 -0.60
C 0.00 0.28 0.39
S 1.62 0.44 1.01
C 0.16 -1.22 2.12
N -0.61 -0.76 1.12
O -1.41 -1.67 0.46
H 1.29 2.37 -2.78
H 1.35 0.62 -2.14
H -1.75 0.73 -0.68
H 0.18 -2.30 2.25
H 0.37 -0.58 2.95
H -1.07 -1.66 -0.45

14
product, 0.47 eV relative to the reactant
C 0.90 2.22 -1.64
N -0.18 1.54 -1.69
C -0.55 0.66 -0.69
C 0.28 -0.03 0.16
S 1.93 0.08 0.50
C -0.02 -1.66 1.95
N -0.43 -1.11 0.87
O -1.60 -1.60 0.36
H 1.15 2.81 -2.51
H 1.56 2.24 -0.78
H -1.62 0.52 -0.63
H -0.57 -2.49 2.34
H 0.87 -1.23 2.39
H -1.56 -1.35 -0.58

Bond lengths, start to saddle to product (Å; atoms in order): S5-C6 1.84, 2.48, 2.98